Isomers, calculated energies in kcal/mol (gas phase, electronic energies; best shapes found; from a machine-learned potential, ±0.5 kcal/mol)

C/C=C/C1=C(C)CC1=O < C=C(C)C1=CC(C)C1=O < C=C(C)C(=C=O)/C=C/C
0, 4, 5